Calculated relative energies of isomers, kcal/mol (electronic energies, gas phase; best shapes found; from a machine-learned potential, ±0.5 kcal/mol)

CO/C=C(\F)C=O  0.0
O/C=C(/F)C1CO1  11.6
C=[O+][CH-]C(F)C=O  49.7

---

C=C=NC=C(C)C  0.0
C=C=CN=C(C)C  8.4
C=C(C)C1N=C1C  9.3
C#CC1NC1(C)C  19.8
CC(C)=NC1=CC1  26.3
C=C1C2N1C2(C)C  28.1

---

BrC1=CS[SiH2]O1  0.0
O=C=CS[SiH2]Br  3.1
O=C1S[SiH2]C1Br  14.3
O=C(Br)C1[SiH2]S1  22.8

---

CC1=C(S)C[C@H](S)[C@H](C)C1=O  0.0
CC(=C=S)C(=O)[C@@H](C)[C@H](C)S  22.2
C[C@H](S)[C@H](C)/C(O)=C1/CC1=S  53.8